Lowest calculated barriers found (gas phase, no zero-point energy; relative to separate molecules; machine-learned potential, ±0.6 kcal/mol)

C#N.CN(C)/C=C\CCl
* CN(C)C(C=N)/C=C/Cl, Ea = 42.0 kcal/mol; ΔE -5.1 kcal/mol
* C=NC(/C=C\Cl)N(C)C, Ea = 48.4 kcal/mol; ΔE 0.4 kcal/mol